Calculated reaction path (gas phase, electronic energies; ±0.9 kcal/mol)

FC(F)(F)c1ccc([C@@H]2CC[C@@H]2S)cc1 → FC(F)(F)c1ccc(CCCC=S)cc1

Start (Å)
C -1.897 -0.415 -2.077
C -1.566 1.058 -2.403
C -2.011 1.412 -0.973
C -1.810 -0.091 -0.565
S -1.250 2.755 -0.062
C -0.499 -0.372 0.106
C 0.692 -0.553 -0.595
C 1.896 -0.750 0.073
C 1.917 -0.774 1.460
C 3.205 -0.946 2.206
F 3.067 -1.776 3.248
F 3.647 0.220 2.702
F 4.179 -1.436 1.433
C 0.738 -0.602 2.180
C -0.455 -0.400 1.503
H -1.231 -1.186 -2.458
H -2.919 -0.663 -2.353
H -0.496 1.217 -2.527
H -2.096 1.538 -3.222
H -3.078 1.638 -0.958
H -2.615 -0.486 0.053
H 0.010 2.308 -0.149
H 0.694 -0.550 -1.676
H 2.810 -0.891 -0.483
H 0.755 -0.630 3.260
H -1.369 -0.262 2.064

Saddle point (Å), 63.6 kcal/mol above the start
C -1.931 -0.442 -1.960
C -1.676 1.007 -2.381
C -2.075 1.650 -1.067
C -1.735 -0.245 -0.463
S -1.184 3.057 -0.408
C -0.425 -0.451 0.158
C 0.753 -0.543 -0.591
C 1.985 -0.670 0.036
C 2.055 -0.696 1.424
C 3.379 -0.799 2.120
F 3.322 -1.631 3.167
F 3.780 0.388 2.593
F 4.342 -1.244 1.308
C 0.896 -0.586 2.187
C -0.330 -0.459 1.557
H -1.267 -1.185 -2.399
H -2.957 -0.742 -2.163
H -0.618 1.196 -2.557
H -2.243 1.386 -3.230
H -3.138 1.659 -0.854
H -2.566 -0.487 0.189
H -1.375 1.456 -0.074
H 0.714 -0.526 -1.671
H 2.887 -0.749 -0.551
H 0.957 -0.605 3.266
H -1.231 -0.377 2.151

Product (Å), -4.2 kcal/mol from the start
C -1.911 0.212 -1.628
C -1.573 1.700 -1.444
C -2.665 2.414 -0.720
C -1.824 -0.599 -0.330
S -2.569 3.055 0.762
C -0.411 -0.715 0.172
C 0.459 -1.646 -0.399
C 1.782 -1.732 0.010
C 2.252 -0.876 1.001
C 3.672 -0.986 1.468
F 3.796 -1.852 2.486
F 4.148 0.186 1.899
F 4.486 -1.416 0.497
C 1.399 0.052 1.586
C 0.075 0.129 1.170
H -1.222 -0.212 -2.359
H -2.916 0.119 -2.046
H -0.629 1.818 -0.914
H -1.472 2.155 -2.433
H -3.610 2.473 -1.259
H -2.222 -1.597 -0.519
H -2.452 -0.143 0.437
H 0.096 -2.310 -1.172
H 2.447 -2.453 -0.441
H 1.768 0.720 2.350
H -0.584 0.864 1.613

Bond lengths, start to saddle to product (Å; atoms in order): C3–C4 1.57, 2.02, 3.15; S5–H22 1.34, 1.65, 3.22; C4–H22 3.04, 1.78, 1.09


CO[C@H]1C[C@@](C)(C[SiH2]O)N1 → C=C(C)CC(N[SiH2]O)OC

Start (Å)
C 1.767 -2.521 -0.949
O 1.058 -1.351 -1.308
C -0.126 -1.203 -0.552
C 0.035 -0.724 0.904
C -0.917 0.443 0.535
C -2.321 0.247 1.076
C -0.377 1.843 0.798
Si 0.943 2.366 -0.436
O 2.104 1.241 -0.682
N -0.779 0.038 -0.900
H 2.097 -2.480 0.092
H 1.146 -3.409 -1.090
H 2.635 -2.581 -1.597
H -0.728 -2.111 -0.672
H -0.329 -1.395 1.678
H 1.051 -0.407 1.122
H -2.666 -0.776 0.919
H -2.351 0.459 2.145
H -3.015 0.927 0.579
H 0.003 1.901 1.822
H -1.184 2.582 0.728
H 1.651 3.535 0.125
H 0.277 2.782 -1.686
H 1.814 0.405 -1.073
H -1.625 -0.026 -1.448

Saddle point (Å), 40.9 kcal/mol above the start
C 1.603 -2.827 -0.439
O 1.318 -1.511 -0.859
C 0.047 -1.099 -0.441
C -0.094 -0.800 1.063
C -0.836 0.503 0.939
C -2.324 0.513 0.995
C -0.070 1.682 1.092
Si 0.457 1.890 -0.876
O 1.685 1.389 -1.891
N -0.353 0.164 -1.011
H 1.629 -2.906 0.652
H 0.860 -3.534 -0.823
H 2.579 -3.086 -0.835
H -0.686 -1.865 -0.727
H -0.656 -1.557 1.608
H 0.879 -0.659 1.530
H -2.758 -0.365 0.525
H -2.618 0.525 2.049
H -2.720 1.411 0.524
H 0.857 1.579 1.644
H -0.604 2.606 1.286
H 1.175 3.169 -0.468
H -0.778 2.458 -1.481
H 2.341 2.078 -1.996
H -0.771 0.032 -1.927

Product (Å), -13.2 kcal/mol from the start
C 1.133 -2.916 -0.056
O 1.153 -1.678 -0.730
C 0.043 -0.839 -0.422
C 0.172 -0.279 0.997
C -0.891 0.722 1.352
C -2.314 0.287 1.168
C -0.576 1.933 1.817
Si 0.984 1.536 -1.626
O 1.946 1.268 -2.931
N -0.052 0.191 -1.410
H 1.369 -2.815 1.006
H 0.156 -3.401 -0.153
H 1.887 -3.543 -0.523
H -0.863 -1.455 -0.483
H 0.108 -1.122 1.689
H 1.163 0.159 1.110
H -2.535 0.143 0.108
H -2.498 -0.664 1.671
H -3.006 1.027 1.562
H 0.454 2.240 1.935
H -1.344 2.643 2.092
H 1.766 1.724 -0.397
H 0.200 2.753 -1.919
H 2.170 2.029 -3.465
H -0.463 -0.157 -2.263

Changing bonds at start, saddle and product (Å; atoms numbered as listed): C5–N10 1.50, 2.04, 2.93; C7–Si8 1.88, 2.05, 3.80; Si8–N10 2.93, 1.91, 1.71


CC(C)(C)C1CCC1 → CC(C)(C)[C@]12C[C@H]1C2.[H][H] (loss of hydrogen)

Start (Å)
C -0.853 1.986 -1.526
C -1.136 0.472 -1.408
C -0.507 0.522 0.006
C 0.204 1.832 -0.410
C 0.267 -0.663 0.578
C 1.412 -1.105 -0.331
C -0.703 -1.828 0.759
C 0.840 -0.254 1.934
H -1.704 2.573 -1.184
H -0.523 2.368 -2.489
H -0.516 -0.094 -2.102
H -2.166 0.135 -1.495
H -1.298 0.778 0.719
H 1.189 1.637 -0.832
H 0.285 2.624 0.333
H 1.930 -1.956 0.116
H 1.051 -1.416 -1.312
H 2.145 -0.311 -0.472
H -1.532 -1.546 1.409
H -0.198 -2.686 1.206
H -1.116 -2.143 -0.200
H 1.373 -1.087 2.396
H 1.538 0.577 1.827
H 0.043 0.057 2.612

Saddle point (Å), 111.3 kcal/mol above the start
C -0.777 1.964 -1.597
C -1.031 0.478 -1.516
C -0.281 0.448 -0.197
C 0.287 1.813 -0.538
C 0.333 -0.700 0.538
C 1.524 -1.274 -0.246
C -0.714 -1.797 0.723
C 0.826 -0.216 1.902
H -2.047 2.070 -0.029
H -0.864 2.654 -2.421
H -0.398 -0.012 -2.269
H -2.041 0.081 -1.597
H -1.859 1.509 0.481
H 1.247 1.654 -1.048
H 0.422 2.572 0.230
H 1.967 -2.113 0.296
H 1.209 -1.633 -1.226
H 2.298 -0.518 -0.389
H -1.563 -1.426 1.295
H -0.285 -2.650 1.251
H -1.082 -2.149 -0.242
H 1.290 -1.036 2.454
H 1.567 0.577 1.789
H -0.002 0.174 2.494

Product (Å), +52.5 kcal/mol from the start
C 0.144 1.746 -1.147
C -0.919 0.805 -1.616
C -0.234 0.593 -0.300
C -0.394 1.988 0.226
C 0.538 -0.584 0.234
C 1.147 -1.375 -0.922
C -0.407 -1.490 1.026
C 1.657 -0.098 1.152
H -3.717 0.377 0.912
H 1.090 2.008 -1.585
H -0.653 0.127 -2.417
H -1.950 1.150 -1.632
H -3.006 0.340 0.698
H 0.316 2.308 0.978
H -1.390 2.410 0.330
H 1.748 -2.199 -0.536
H 0.374 -1.797 -1.565
H 1.792 -0.741 -1.532
H -0.854 -0.945 1.859
H 0.134 -2.348 1.429
H -1.212 -1.859 0.390
H 2.232 -0.949 1.519
H 2.337 0.570 0.623
H 1.256 0.432 2.016

Changing bonds at start, saddle and product (Å; atoms numbered as listed): C1–H9 1.09, 2.02, 4.59; C3–H13 1.09, 2.02, 2.96; C1–C3 2.15, 2.12, 1.48; H9–H13 2.65, 0.78, 0.74